Calculated reactions, lowest barriers found (gas phase, electronic energies; products apart; closed-shell steps only)

Reactions of CC(C)C[C@@H](O)[C@H](C)O
1. CC(C)/C=C/C(C)O.O; barrier 288 ± 2 kJ/mol; energy change 56 ± 2 kJ/mol
2. CC(C)CC(C)C=O.O; barrier 304 ± 2 kJ/mol; energy change 20 ± 2 kJ/mol
3. C=CC(O)CC(C)C.O; barrier 313 ± 2 kJ/mol; energy change 72 ± 2 kJ/mol
4. C/C(O)=C/CC(C)C.O; barrier 333 ± 2 kJ/mol; energy change 35 ± 2 kJ/mol
5. CC(C)C.CC(O)C=O; barrier 363 ± 2 kJ/mol; energy change 54 ± 2 kJ/mol
6. C.CC(C)CC(O)C=O; barrier 369 ± 2 kJ/mol; energy change 45 ± 2 kJ/mol
7. CC(C)CC=O.CCO; barrier 390 ± 2 kJ/mol; energy change 71 ± 2 kJ/mol
8. CC(C)CCO.CC=O; barrier 392 ± 2 kJ/mol; energy change 72 ± 2 kJ/mol
9. CCC(O)(O)CC(C)C; barrier 401 ± 2 kJ/mol; energy change -34 ± 2 kJ/mol
Reactions of CN1NC(Br)O1
1. Br.CN1N=CO1; barrier 85 ± 2 kJ/mol; energy change 20 ± 2 kJ/mol
2. CN=N.O=CBr; barrier 108 ± 2 kJ/mol; energy change -135 ± 2 kJ/mol
3. CN=O.N=CBr; barrier 231 ± 9 kJ/mol; energy change -22 ± 2 kJ/mol
Reactions of CCC1=C(O)NCCO1
1. CCC1=C([O-])[NH2+]CCO1; barrier 183 ± 3 kJ/mol; energy change 103 ± 3 kJ/mol
2. C=COC(CC)C(=N)O; barrier 317 ± 3 kJ/mol; energy change 11 ± 3 kJ/mol
3. CC[C@@H]1O[C@H]2CN[C@@]12O; barrier 355 ± 9 kJ/mol; energy change 97 ± 3 kJ/mol
Reactions of OCC(O)C[SiH3]
1. OC1CO[SiH2]C1.[H][H]; barrier 185 ± 2 kJ/mol; energy change -34 ± 2 kJ/mol
2. CC(O)CO[SiH3]; barrier 265 ± 2 kJ/mol; energy change -97 ± 2 kJ/mol
3. O.OC/C=C/[SiH3]; barrier 268 ± 2 kJ/mol; energy change 64 ± 2 kJ/mol
4. O.OC/C=C\[SiH3]; barrier 277 ± 2 kJ/mol; energy change 71 ± 2 kJ/mol
5. O.O/C=C\C[SiH3]; barrier 308 ± 2 kJ/mol; energy change 47 ± 2 kJ/mol
6. C=C(O)C[SiH3].O; barrier 331 ± 2 kJ/mol; energy change 32 ± 2 kJ/mol
7. C[SiH3].O=CCO; barrier 351 ± 2 kJ/mol; energy change 52 ± 2 kJ/mol